Substituent effects on [R]C=CO with 1,3-butadiene ([4+2] cycloaddition), computed (gas phase, no zero-point energy; relative to separate molecules; lowest routes found; machine-learned potential, ±0.4 kcal/mol)

R = carbamoyl: C=CC=C.NC(=O)/C=C/O → NC(=O)[C@@H]1CC=CC[C@H]1O

| R | barrier relative to R = H (kcal/mol) | reaction energy (kcal/mol) |
|---|---|---|
| hydroxy | -3.6 | -49.0 |
| carbamoyl | -3.3 | -42.5 |
| allyl | -0.3 | -41.9 |
| hydroxymethyl | -0.2 | -42.5 |
| H | 0.0 | -41.7 |
| methyl | 0.0 | -42.3 |
(R = H: 25.3 kcal/mol)